Easiest reactions found, calculated (gas phase, no zero-point energy; reactants and products apart; closed-shell steps only)

Reactions of CCC(C)(PC)C(F)=S
  CC[C@]1(C)[C@@H](F)SP1C   ΔE = -59 ± 3 kJ/mol; barrier 217 ± 9 kJ/mol
  CCC(C)=C=S.CPF   ΔE = 43 ± 3 kJ/mol; barrier 271 ± 3 kJ/mol

Reactions of C#[N+][O-].O=C(O)CO
  O=C(CO)O/C=N\O   ΔE = -95 ± 2 kJ/mol; barrier 46 ± 2 kJ/mol  (addition)
  OCC1(O)OC=NO1   ΔE = -104 ± 2 kJ/mol; barrier 92 ± 2 kJ/mol  ([3+2] cycloaddition)
  O=C(O)CO/C=N\O   ΔE = -94 ± 2 kJ/mol; barrier 129 ± 2 kJ/mol  (addition)
  O=C(CO)O/N=C\O   ΔE = -120 ± 2 kJ/mol; barrier 183 ± 3 kJ/mol

Reactions of C=C=C(O)CP.O=CC(O)O
  C=C(C(=O)CP)C(O)C(O)O   ΔE = -197 ± 3 kJ/mol; barrier 23 ± 3 kJ/mol  (addition)
  C/C(OC(O)C=O)=C(\O)CP   ΔE = -129 ± 3 kJ/mol; barrier 216 ± 3 kJ/mol  (addition)
  C=C=C(O)CPOCC(O)O   ΔE = -102 ± 3 kJ/mol; barrier 224 ± 3 kJ/mol  (addition)

Reactions of C[C@]12CC[C@@]1(F)SCO2
  CC12CC=C1SCO2.F   ΔE = 127 ± 3 kJ/mol; barrier 287 ± 3 kJ/mol  (loss of hydrogen fluoride)
  C=C1CCC1(F)SCO   ΔE = 72 ± 3 kJ/mol; barrier 304 ± 3 kJ/mol
  C=C1CCC(F)SCO1   ΔE = 31 ± 3 kJ/mol; barrier 307 ± 9 kJ/mol
  CC1=CCC1(F)SCO   ΔE = 70 ± 3 kJ/mol; barrier 319 ± 3 kJ/mol
  CC1(OCS)CC=C1F   ΔE = 115 ± 3 kJ/mol; barrier 328 ± 3 kJ/mol
  C=C.CC1=C(F)SCO1   ΔE = 145 ± 3 kJ/mol; barrier 397 ± 3 kJ/mol  (retro-[2+2] cycloaddition)

Reactions of CC([SiH3])=C=C=CF
  CC1=C(/C=C/F)[SiH2]1   ΔE = -54 ± 2 kJ/mol; barrier 212 ± 2 kJ/mol
  CC#C/C([SiH3])=C/F   ΔE = -53 ± 2 kJ/mol; barrier 219 ± 2 kJ/mol  ([1,3] shift of a group)
  C=C([SiH3])C#CCF   ΔE = -26 ± 2 kJ/mol; barrier 262 ± 2 kJ/mol  ([1,5] hydrogen shift)
  C=C=C([SiH3])/C=C/F   ΔE = -45 ± 2 kJ/mol; barrier 310 ± 2 kJ/mol

Reactions of Cc1n[nH][nH]n(N=S)o1
  CC(=O)N1NNN=[N+]1[S-]   ΔE = -107 ± 3 kJ/mol; barrier 36 ± 9 kJ/mol  ([2,3] sigmatropic shift)
  C/C(=N/NS#N)ON=N   ΔE = -61 ± 3 kJ/mol; barrier 125 ± 3 kJ/mol

Reactions of C=C1C(C)=C[C@H](C)S[C@@H]1C
  CC1=CC(C)=C(C)C(C)S1   ΔE = -25 ± 3 kJ/mol; barrier 244 ± 3 kJ/mol  ([1,5] hydrogen shift)
  CC1=C2C[C@H]1[C@H](C)S[C@@H]2C   ΔE = 187 ± 3 kJ/mol; barrier 290 ± 3 kJ/mol  (ring closure (ring of 4))
  CC1=C(C)[C@@H]2C[C@@H]2S[C@@H]1C   ΔE = 53 ± 3 kJ/mol; barrier 313 ± 9 kJ/mol
  CC1=C[C@H](C)S[C@@H]2C[C@]12C   ΔE = 38 ± 3 kJ/mol; barrier 323 ± 9 kJ/mol

Reactions of CC(=S)OCc1ccc(Cl)cc1
  C=C1C=CC(Cl)=CC1SC(C)=O   ΔE = 68 ± 4 kJ/mol; barrier 178 ± 4 kJ/mol  ([3,3] sigmatropic shift)
  C=C=S.OCc1ccc(Cl)cc1   ΔE = 149 ± 4 kJ/mol; barrier 327 ± 4 kJ/mol
  C[C@]12OCC3=C[C@H]1C(Cl)=C[C@@H]3S2   ΔE = 318 ± 4 kJ/mol; barrier 333 ± 4 kJ/mol
  C[C]S.O=Cc1ccc(Cl)cc1   ΔE = 276 ± 4 kJ/mol; barrier 345 ± 4 kJ/mol